Calculated relative energies of isomers, kJ/mol (gas phase, no zero-point energy; best shapes found; machine-learned potential)

isomer,energy
C[C@@H](Br)[C@@]1(C)CCSC1,0
C[C@@H](Br)[C@]1(C)CS[C@@H]1C,54 ± 3
C=C[C@@](C)(CS)[C@@H](C)Br,80 ± 3

isomer,energy
C=C1CC=C1C,0
C=C1C(C)=C1C,90 ± 1
C=C=C1CC1C,96 ± 1
CC1=C2CC12C,176 ± 1

isomer,energy
C=CCSCN=C=O,0
C=NC(=O)CC1CS1,37 ± 2
C=NC(=O)CC(=C)S,43 ± 2
C=NC(=O)/C=C/CS,45 ± 2
C=NC(=O)C/C=C/S,50 ± 2

isomer,energy
CC1=C(C)C(O)(F)CCN1,0
C=C[C@@](O)(F)[C@@H](C)C(C)=N,47 ± 3
C=CC(O)(F)/C(C)=C(/C)N,82 ± 3

isomer,energy
CNC1=CC=C(C)OC1C,0
C/C=C/C/C(=N\C)C(C)=O,18 ± 3
C/N=C1\C=C[C@@H](C)O[C@@H]1C,19 ± 3
C=NC1=CC[C@@H](C)O[C@@H]1C,26 ± 3
CNC1=C(C)OC(C)C=C1,31 ± 3
C=C/C=C\C(=N/C)C(C)O,60 ± 3
C=CC(/C=C\C(C)O)=N/C,97 ± 3

isomer,energy
O=CC(=S)C1=NOCC1,0
O=CC1=C2CCON2S1,134 ± 3
O/C=C1/SN2OCC=C12,174 ± 3
O=CC1=C(CC[O-])N=[S+]1,229 ± 9